Calculated reaction path (gas phase, no zero-point energy; ±0.7 kcal/mol)

O=CC/C=C\Cl → C=CC(Cl)C=O ([1,3] shift of a group)

Reactant (Å):
C 1.00 -1.43 -0.28
C 0.23 -0.70 0.53
C 0.00 0.77 0.42
C -1.26 1.03 -0.36
O -2.22 1.62 0.07
Cl 1.90 -0.75 -1.59
H 1.12 -2.50 -0.18
H -0.29 -1.24 1.31
H 0.83 1.24 -0.11
H -0.10 1.23 1.40
H -1.26 0.62 -1.39

Transition state (Å), 56 kcal/mol above it:
C 0.42 -1.19 -0.44
C 0.29 -0.34 0.67
C 0.49 1.04 0.66
C -1.06 0.24 -0.45
O -2.18 0.14 -0.05
Cl 1.47 -0.75 -1.74
H 0.12 -2.22 -0.41
H -0.26 -0.77 1.50
H 1.13 1.50 -0.07
H 0.16 1.62 1.50
H -0.62 0.62 -1.36

Product (Å), at 2 kcal/mol:
C -0.02 -0.74 -0.44
C 0.23 0.02 0.83
C 1.13 0.99 1.00
C -1.37 -0.33 -1.00
O -2.36 -1.01 -0.90
Cl 1.18 -0.41 -1.71
H -0.03 -1.81 -0.27
H -0.43 -0.26 1.63
H 1.80 1.28 0.20
H 1.21 1.49 1.95
H -1.39 0.67 -1.48

Bond lengths, start to saddle to product (Å; atoms in order): C3-C4 1.51, 2.07, 3.46; C1-C4 3.34, 2.06, 1.52


C=[N+]([O-])[O-].O=C/C=C/c1ccncc1 → O=CC(C=C1C=C[N-]C=C1)C[N+](=O)[O-] (addition)

Reactant (Å):
C -0.48 0.71 0.39
C 0.47 1.59 0.01
C 0.94 2.60 0.95
O 1.63 3.55 0.66
C -1.09 -0.29 -0.49
C -0.35 -1.00 -1.43
C -1.01 -1.89 -2.26
N -2.33 -2.13 -2.23
C -3.03 -1.46 -1.31
C -2.46 -0.54 -0.43
H -0.87 0.77 1.40
H 0.89 1.58 -0.99
H 0.57 2.46 1.98
H 0.73 -0.91 -1.43
H -0.45 -2.47 -2.99
H -4.09 -1.66 -1.28
H -3.09 -0.03 0.29
C 2.70 0.29 1.81
N 2.09 -0.60 1.04
O 1.03 -1.18 1.46
O 2.50 -0.82 -0.15
H 3.59 0.75 1.42
H 2.34 0.41 2.81

Transition state (Å), 9 kcal/mol above it:
C -0.42 0.64 0.56
C 0.83 1.26 0.42
C 0.98 2.52 1.14
O 1.73 3.44 0.85
C -1.05 -0.23 -0.39
C -0.38 -0.85 -1.46
C -1.10 -1.62 -2.36
N -2.42 -1.85 -2.31
C -3.05 -1.28 -1.27
C -2.43 -0.49 -0.32
H -1.01 0.91 1.44
H 1.31 1.23 -0.56
H 0.34 2.60 2.05
H 0.70 -0.79 -1.55
H -0.57 -2.10 -3.18
H -4.11 -1.47 -1.20
H -3.02 -0.06 0.48
C 2.37 0.36 1.35
N 2.16 -0.92 0.90
O 1.28 -1.60 1.48
O 2.68 -1.28 -0.19
H 3.25 0.83 0.95
H 2.15 0.47 2.40

Product (Å), at -4 kcal/mol:
C -0.16 -0.01 0.61
C 1.28 0.39 0.57
C 1.18 1.88 0.37
O 1.42 2.46 -0.68
C -0.93 -0.14 -0.55
C -0.45 0.06 -1.88
C -1.29 -0.14 -2.96
N -2.58 -0.52 -2.91
C -3.04 -0.70 -1.65
C -2.31 -0.53 -0.50
H -0.63 -0.14 1.58
H 1.84 -0.06 -0.25
H 0.72 2.41 1.23
H 0.56 0.41 -2.05
H -0.89 0.03 -3.96
H -4.08 -1.00 -1.58
H -2.78 -0.70 0.46
C 1.98 0.12 1.89
N 1.95 -1.33 2.23
O 1.31 -1.68 3.21
O 2.59 -2.09 1.51
H 3.04 0.39 1.84
H 1.49 0.63 2.71

Bond lengths, start to saddle to product (Å; atoms in order): C2-C18 3.15, 2.02, 1.52